Isomers by computed energy, kcal/mol (electronic energies, gas phase; best shapes found; from a machine-learned potential, ±0.7 kcal/mol)

| isomer | energy |
|---|---|
| OCCCc1ccncc1 | 0.0 |
| C1=C[C@H]2CCCO[C@@H]2C=N1 | 21.3 |
| C1=CC2(CC=N1)CCCO2 | 22.3 |
| OCCCC1=C=CN=CC1 | 75.2 |